Calculated reaction energies (gas phase, electronic energies; relative to the pair in contact; products in contact; from a machine-learned potential, ±0.018 eV)

reactant: C/N=C\S.[C-]#N
product: C/N=C\C#N.[SH-]
reaction energy: -0.31 eV

reactant: C/N=C\S.[C-]#N
product: C#N.[C-]#[N+]C.[SH-]
reaction energy: 0.13 eV